Isomers, calculated energies in kcal/mol (electronic energies, gas phase; best shapes found; from a machine-learned potential, ±0.6 kcal/mol)

isomer,energy
CCC(C)(CC)C(=O)S,0
CCOC(=S)C(C)CC,10
CCO/C(S)=C(/C)CC,26

isomer,energy
O=CNCC=C=CCCl,0
C=C=C(Cl)C1CNCO1,19
ClCC#CC1CNCO1,22
C=NCC(O)C#CCCl,28
ClCC1=C=CCNCO1,29
C=NCOC=C=CCCl,34

isomer,energy
C[C@@]1(N(N)P)SCP[C@H]1C=O,0
CC(C=C=O)(SCP)N(N)P,22
CC1(SCP)C=C([O-])PN1[NH3+],42
CC(C=C=O)(SCP)N([NH3+])[PH-],56

isomer,energy
C[C@@]1(C(=O)Cl)CC[C@@H]1N,0
CC(=C=O)C(N)CCCl,10
C/C(CCC=N)=C(/O)Cl,11
C/C(CCC=N)=C(\O)Cl,12
C=CC(N)/C(C)=C(\O)Cl,21
C[C@@]12CC[C@@H]1N[C@@]2(O)Cl,21